Loss of hydrogen chloride, calculated (electronic energies, gas phase; reactants and products apart; closed-shell steps only)

(barrier, reaction energy; eV)
C=CO.O=S(=O)(Cl)CC1CC1 → CC=O.Cl.O=S(=O)=CC1CC1: 2.19 ± 0.03, 1.20 ± 0.03
CC1(Cl)CC=CN1 → CC1=NC=CC1.Cl: 0.83 ± 0.02, 0.52 ± 0.02
CCCC(Cl)(CN)CN → CCC/C(=C\N)CN.Cl: 2.09 ± 0.03, 0.71 ± 0.03
CS(=O)(=O)CS(=O)(=O)Cl.NN → CS(=O)(=O)CS(=O)O.Cl.N=N: 2.15 ± 0.03, 0.67 ± 0.03
C=C(Cl)C(=O)Cl → Cl.O=C1C=C1Cl: 2.86 ± 0.02, 2.11 ± 0.02
CC(C)CC(=O)N(C)CCCl → C=CN(C)C(=O)CC(C)C.Cl: 2.69 ± 0.03, 0.63 ± 0.03
CNC(=O)C(C)(C)Cl → C=C(C)C(=O)NC.Cl: 2.12 ± 0.02, 0.90 ± 0.02
C=NC[C@]1(C)CN[C@@H]1Cl → C=NCC1(C)C=NC1.Cl: 0.98 ± 0.03, 0.83 ± 0.03
CCCS(=O)(=O)Cl.c1c[nH]cn1 → C1=NC=NC1.CCC=S(=O)=O.Cl: 2.66 ± 0.04, 2.31 ± 0.04
CCC/C=C(\S)Cl → CCCC=C=S.Cl: 2.27 ± 0.02, 0.70 ± 0.02
CC1(Cl)CC=CN1 → C=C1CCC=N1.Cl: 3.05 ± 0.02, 0.68 ± 0.02
CS[C@](Cl)(CC#N)[C@H](N)Cl → CSC(Cl)(C=N)CC#N.Cl: 1.21 ± 0.03, 0.77 ± 0.03
C=CCCC(O)(Cl)C=O → C=CCCC(=O)C=O.Cl: 1.48 ± 0.03, 0.54 ± 0.03
F[C@]12C[C@H]1NC2(Cl)Cl → Cl.F[C@]12C[C@H]1N=C2Cl: 1.93 ± 0.02, 0.93 ± 0.02
C=C(Cl)C(C)(O)/C(C)=C(/C)O → C#CC(C)(O)/C(C)=C(/C)O.Cl: 3.14 ± 0.03, 1.66 ± 0.03